Loss of ethylene, calculated (gas phase, electronic energies; products apart; closed-shell steps only; ±0.7 kcal/mol)

(reaction energy; kcal/mol)
- CCOC(Cl)(CC)COC → C=C.CCC(O)(Cl)COC: 16
- CCCC(F)C(C)=C=CNC → C=C.CNC=C=C(C)C(C)F: 27
- CCO[C@@](Cl)(Br)[C@H]1S[C@@H]1Br → C=C.O[C@@](Cl)(Br)[C@H]1S[C@@H]1Br: 20
- CCNC(=O)C#CN → C=C.N=C(O)C#CN: 35
- C=CC(=O)C(C)(S)CCS → C=C.CC1(CCS)SC1=O: 25
- C=C(CCOC(C)C)OCC → C=C.CC(=O)CCOC(C)C: 7